Addition: 6 computed examples (gas phase, electronic energies; relative to separate molecules; closed-shell steps only; ±0.04 eV)

reaction energy, barrier in eV
NC(=S)C(=O)O.OC(=S)C1CN1 | N[C@@](S)(SC(=O)[C@@H]1CN1)C(=O)O | -0.37 | 0.60
CCC#CNC.N=CCOON | CCC(=C=NC)C(N)COON | -1.57 | 0.87
N#C[N+]1=C=CN=C1[O-].OC(O)CS | N#CN1[C]C=NC1(O)SCC(O)O | -0.58 | 1.34
C#CC(=S)N=C.OCC1=NCC1 | C=NC(=S)/C=C/N1CC=C1CO | -1.62 | 1.68
C/C=C(\F)N=O.CCCP1N=NS1 | CC(CCCP1N=NS1)/C(F)=N\O | -1.62 | 1.88
C/C=N/C=N\N.NOCPN | C/C=N/C(NN)NOCPN | -0.33 | 2.46